Lowest calculated barriers found (gas phase, electronic energies; products apart; closed-shell steps only; from a machine-learned potential)

C#CC(C)OP
1. C=C=CC.O=P; activation energy 32 ± 1 kcal/mol   reaction energy 11 ± 1 kcal/mol
2. CC=C=COP; activation energy 68 ± 1 kcal/mol   reaction energy -1 ± 1 kcal/mol  ([1,3] shift of a group)
3. CC1C=C1OP; activation energy 84 ± 2 kcal/mol   reaction energy 20 ± 1 kcal/mol

---

CC(N)(O)P1NCCON1
1. CC(N)(O)P1(=N)NCCO1; activation energy 47 ± 2 kcal/mol   reaction energy -60 ± 1 kcal/mol  ([1,2] shift of a group)
2. CC(=N)P1NCCON1.O; activation energy 48 ± 1 kcal/mol   reaction energy 8 ± 1 kcal/mol  (loss of water)
3. C1CONP=N1.CC(N)O; activation energy 86 ± 1 kcal/mol   reaction energy 18 ± 1 kcal/mol
4. CC(N)(O)/P=N/CCON; activation energy 93 ± 1 kcal/mol   reaction energy 27 ± 1 kcal/mol